Isomers, calculated energies in eV (gas phase, electronic energies; best shapes found; ±0.03 eV)

| isomer | energy |
|---|---|
| C=C(C)/C(=C/C)CNO | 0.00 |
| CCC(CN=O)=C(C)C | 0.15 |
| C=C(C)C1(CC)CN1O | 0.41 |